Computed barriers for different R in [R]C=C=C with hydrogen bromide (addition) (gas phase, no zero-point energy; relative to separate molecules; lowest routes found; ±2 kJ/mol)

R = acetyl: Br.C=C=CC(C)=O → C=C(Br)CC(C)=O

barrier, kJ/mol
Br.C=C=C[Si](C)(C)C → C=C(Br)C[Si](C)(C)C: 122
Br.C=C=CCC(=O)O → C=C(Br)CCC(=O)O: 133
Br.C=C=CCC → C=C(Br)CCC: 142
Br.C=C=C → C=C(C)Br: 143
Br.C=C=CCC=C → C=CCCC(=C)Br: 143
Br.C=C=CCC(C)=O → C=C(Br)CCC(C)=O: 146
Br.C=C=CS(C)(=O)=O → C=C(Br)CS(C)(=O)=O: 150
Br.C=C=CC1CO1 → C=C(Br)CC1CO1: 151
Br.C=C=CC(C)=O → C=C(Br)CC(C)=O: 152
Br.C=C=CO → C=C(Br)CO: 156
Br.C=C=CC(=O)OC → C=C(Br)CC(=O)OC: 156
Br.C=C=COC(C)=O → C=C(Br)COC(C)=O: 157
Br.C=C=CC(=O)O → C=C(Br)CC(=O)O: 160
Br.C=C=CCl → C=C(Br)CCl: 167
Br.C=C=COC(F)(F)F → C=C(Br)COC(F)(F)F: 171
Br.C=C=COC → C=C(Br)COC: 173